Computed reactions and their energies (electronic energies, gas phase; reactants and products apart; closed-shell steps only; machine-learned potential)

From C1=CCC=C1.N=CC(N)=O
  NC(=O)[C@@H]1N[C@@H]2C=C[C@H]1C2   ΔE = -18.4 ± 0.7 kcal/mol
  NC(=O)CNC1C=CC=C1   ΔE = -10.6 ± 0.7 kcal/mol
  N=CC(=N)OC1C=CCC1   ΔE = 3.5 ± 0.7 kcal/mol
  N=C(C(N)=O)C1C=CCC1   ΔE = -24.7 ± 0.7 kcal/mol
  N=CC(=O)NC1C=CCC1   ΔE = -15.9 ± 0.7 kcal/mol

From C1=CCC=C1.C[Si](C)(C)C=N
  C[Si](C)(C=N)CC1C=CCC1   ΔE = -15.6 ± 0.8 kcal/mol

From C1=CCC=C1.C=C(C)C=N
  C[C@@]1(C=N)C[C@@H]2C=C[C@H]1C2   ΔE = -22.3 ± 0.7 kcal/mol
  C=C(C)[C@@H]1N[C@H]2C=C[C@@H]1C2   ΔE = -13.1 ± 0.7 kcal/mol
  C=C(C)CNC1C=CC=C1   ΔE = -5.5 ± 0.7 kcal/mol
  C=C(C)C(=N)C1C=CCC1   ΔE = -20.2 ± 0.7 kcal/mol

From C1=CCC=C1.C=CC=N
  N=C[C@@H]1C[C@H]2C=C[C@@H]1C2   ΔE = -25.6 ± 0.6 kcal/mol
  C=CC(N)C1C=CC=C1   ΔE = -15.9 ± 0.6 kcal/mol
  C1=CN[C@@H]2CC=C[C@@H]2C1   ΔE = -30.7 ± 0.6 kcal/mol
  N=CCCC1C=CC=C1   ΔE = -19.9 ± 0.6 kcal/mol
  C=CCNC1C=CC=C1   ΔE = -5.8 ± 0.6 kcal/mol

From C=[N+]=[N-].N=CC(F)(F)F
  FC(F)(F)C1CN=NN1   ΔE = -30.3 ± 0.6 kcal/mol
  FC(F)(F)C1N=NCN1   ΔE = -32.5 ± 0.6 kcal/mol
  FC(F)(F)C1CN1.N#N   ΔE = -59.9 ± 0.6 kcal/mol
  C#[N+][N-]C(N)C(F)(F)F   ΔE = 2.1 ± 0.6 kcal/mol

From C=N.C=[N+]=[N-]
  C1CNN=N1   ΔE = -28.9 ± 0.3 kcal/mol
  C=NN1CN1   ΔE = 10.5 ± 0.4 kcal/mol
  C=N[N-][NH+]=C   ΔE = 6.8 ± 0.4 kcal/mol

From C#CCC=N.C=[N+]=[N-]
  N=CCC1=CCN=N1   ΔE = -54.9 ± 0.6 kcal/mol
  N=CCC1=CN=NC1   ΔE = -53.3 ± 0.6 kcal/mol
  C#CCC1N=NCN1   ΔE = -31.9 ± 0.6 kcal/mol
  C#CCC1CN=NN1   ΔE = -27.2 ± 0.6 kcal/mol
  C#CCC1NN1N=C   ΔE = 11.5 ± 0.6 kcal/mol
  C=NN1C=C1CC=N   ΔE = 13.6 ± 0.6 kcal/mol

From CC#CC=N.CNC
  CC(=C=C[NH-])[NH+](C)C   ΔE = 16.9 ± 0.6 kcal/mol